CSC(=O)CC#N with 7 partners: lowest calculated barriers found (gas phase, no zero-point energy; reactants and products apart; ±0.7 kcal/mol)

| partner | products | barrier (kcal/mol) | reaction energy (kcal/mol) |
|---|---|---|---|
| hydrogen bromide | CSC(O)(Br)CC#N | 22.7 | -0.2 |
| dimethylamine | CN(C)C(=O)CC#N.CS | 27.4 | -8.5 |
| cyclopentadiene | CSC(=O)C=C=NC1C=CCC1 | 32.3 | +1.7 |
| 1-methoxybutadiene | CO/C=C/C(C)N=C=CC(=O)SC | 34.0 | +1.3 |
| methanol | COC(=O)CC#N.CS | 35.9 | -5.5 |
| ethanol | CCOC(O)(CC#N)SC | 39.1 | -3.9 |
| water | CSC(O)(O)CC#N | 42.8 | -0.8 |